Lowest calculated barriers found (electronic energies, gas phase; products apart; from a machine-learned potential)

**CNCOO/N=C(\N)C(=O)O**
  CNCO.N=C(N=O)C(=O)O   barrier 87 ± 9 kJ/mol; ΔE -35 ± 3 kJ/mol